Loss of methylamine: 7 computed examples (electronic energies, gas phase; closed-shell steps only; machine-learned potential)

barrier in kJ/mol
CNPC(C)CN>>C/C=P/NC.CN  331 ± 9
C=C=C1CC(F)(CN)NC1=C>>C=C=C1CC(F)=NC1=C.CN  434 ± 3
NCCNCN>>C=NCN.CN  331 ± 9
NCC(S)C[SiH2]NN>>CN.NN[SiH2]CC=S  312 ± 2
C=C[C@H](C)[C@](C)(CN)NS>>C=CC(C)/C(C)=N/S.CN  400 ± 3
CNPC(C)CN>>CC(=P)CN.CN  256 ± 2
CCCC(N)(NC)OC>>CC/C=C(/N)OC.CN  314 ± 3